Calculated start, saddle point and product (electronic energies, gas phase; ±0.03 eV)

C=C(CCC)CC(S)Cl → C=C(CC=S)CCC.Cl (loss of hydrogen chloride)

22
reactant, positions in Å
C -2.21 1.13 -0.68
C -1.03 0.54 -0.47
C -0.43 0.44 0.91
C -0.17 -1.00 1.37
C 0.39 -1.04 2.78
C -0.26 -0.07 -1.61
C 1.18 0.41 -1.70
S 1.97 -0.45 -3.08
Cl 1.24 2.19 -1.90
H -2.78 1.56 0.13
H -2.62 1.22 -1.68
H -1.11 0.92 1.62
H 0.50 1.00 0.94
H 0.54 -1.48 0.69
H -1.09 -1.57 1.31
H 1.32 -0.49 2.85
H -0.31 -0.59 3.49
H 0.58 -2.06 3.11
H -0.22 -1.16 -1.50
H -0.77 0.15 -2.55
H 1.73 0.21 -0.79
H 3.18 0.10 -2.91

22
transition state, 1.79 eV above the reactant
C -2.16 0.94 -0.99
C -1.04 0.33 -0.61
C -0.45 0.45 0.76
C -0.20 -0.88 1.46
C 0.31 -0.67 2.88
C -0.32 -0.56 -1.61
C 1.09 -0.14 -1.80
S 1.70 0.22 -3.29
Cl 2.42 2.04 -0.85
H -2.71 1.56 -0.30
H -2.55 0.85 -2.00
H -1.14 1.05 1.37
H 0.48 1.02 0.69
H 0.55 -1.46 0.90
H -1.11 -1.47 1.47
H 1.23 -0.08 2.88
H -0.43 -0.13 3.48
H 0.51 -1.62 3.38
H -0.29 -1.58 -1.21
H -0.85 -0.58 -2.56
H 1.78 -0.14 -0.97
H 2.80 0.81 -2.75

22
product, 0.47 eV relative to the reactant
C -2.33 0.62 -1.11
C -1.14 0.17 -0.69
C -0.63 0.43 0.70
C -0.33 -0.84 1.50
C 0.11 -0.52 2.92
C -0.27 -0.63 -1.63
C 1.05 0.03 -1.86
S 1.62 0.50 -3.29
Cl 4.19 1.58 -1.09
H -2.97 1.19 -0.45
H -2.68 0.43 -2.11
H -1.38 1.02 1.24
H 0.27 1.05 0.65
H 0.46 -1.41 1.00
H -1.21 -1.47 1.51
H 1.01 0.10 2.92
H -0.67 0.04 3.45
H 0.31 -1.42 3.48
H -0.07 -1.61 -1.18
H -0.78 -0.79 -2.58
H 1.65 0.21 -0.97
H 3.44 1.29 -2.10

Bond lengths, start to saddle to product (Å; atoms in order): C7-Cl9 1.79, 2.73, 3.59; S8-H22 1.34, 1.37, 2.31; Cl9-H22 3.03, 2.30, 1.30